Lowest calculated barriers found (gas phase, no zero-point energy; relative to separate molecules; closed-shell steps only; ±0.8 kcal/mol)

{"reactant": "CCS/N=C\\N.FC1C=CS1", "reactions_kcal_mol": [{"product": "CCS/N=C\\N[C@H]1CS[C@@H]1F", "reaction_energy": -23, "barrier": 59, "type": "addition"}]}